Easiest reactions found, calculated (gas phase, electronic energies; relative to separate molecules; machine-learned potential)

Start: C=CC(=C)C.O/C=C\S

| product | reaction energy (kcal/mol) | barrier (kcal/mol) | kind |
|---|---|---|---|
| C=C(C)[C@H](C)[C@H](O)C=S | -18 ± 1 | 17 ± 1 | addition |
| CC(C)=CCS/C=C\O | -21 ± 1 | 26 ± 2 | addition |
| C=C(C)CCC(O)C=S | -19 ± 1 | 27 ± 1 | addition |
| C=C[C@H](C)C[C@@H](O)C=S | -16 ± 1 | 28 ± 1 | addition |
| CC1=CC[C@H](O)[C@H](S)C1 | -42 ± 1 | 29 ± 1 | [4+2] cycloaddition |
| C=CC(C)(C)C(S)C=O | -23 ± 1 | 30 ± 1 | addition |

Start: C=CC(=C)C.O/C=C/Oc1ccccc1

| product | reaction energy (kcal/mol) | barrier (kcal/mol) | kind |
|---|---|---|---|
| C=C(C)CCC(C=O)Oc1ccccc1 | -32 ± 1 | 32 ± 1 | addition |